Computed reactant, transition state and product (gas phase, no zero-point energy; ±2 kJ/mol)

C/N=C(/S)C1=NCC=C1Br → CNC(=S)C1=NCC=C1Br ([1,3] hydrogen shift)

Start (Å)
C -0.854 -1.185 1.889
N 0.518 -1.496 1.529
C 1.089 -0.842 0.607
S 2.761 -1.168 0.152
C 0.479 0.229 -0.234
N 0.863 1.455 -0.180
C 0.063 2.190 -1.155
C -0.849 1.198 -1.800
C -0.581 0.012 -1.234
Br -1.344 -1.647 -1.616
H -0.893 -1.029 2.965
H -1.269 -0.305 1.391
H -1.477 -2.048 1.656
H 2.884 -2.188 1.010
H 0.736 2.664 -1.872
H -0.477 2.990 -0.645
H -1.569 1.403 -2.575

Saddle point (Å), 112 kJ/mol above the start
C -0.676 -1.404 1.867
N 0.686 -1.484 1.377
C 1.223 -0.736 0.460
S 2.859 -1.198 0.261
C 0.540 0.319 -0.318
N 0.900 1.552 -0.271
C 0.026 2.278 -1.186
C -0.915 1.277 -1.773
C -0.588 0.091 -1.242
Br -1.352 -1.574 -1.599
H -0.656 -1.336 2.953
H -1.201 -0.536 1.467
H -1.217 -2.306 1.585
H 1.970 -2.018 1.394
H 0.648 2.751 -1.950
H -0.479 3.080 -0.644
H -1.690 1.478 -2.494

Product (Å), -48 kJ/mol from the start
C -0.124 -0.407 2.344
N 0.915 -1.111 1.611
C 1.190 -1.002 0.309
S 2.415 -1.799 -0.450
C 0.352 -0.063 -0.480
N 0.287 1.189 -0.184
C -0.513 1.826 -1.225
C -0.939 0.743 -2.159
C -0.408 -0.398 -1.698
Br -0.642 -2.110 -2.401
H -0.264 -0.914 3.295
H 0.146 0.631 2.517
H -1.061 -0.438 1.794
H 1.550 -1.704 2.122
H 0.094 2.591 -1.716
H -1.359 2.338 -0.762
H -1.560 0.865 -3.031

Bond lengths, start to saddle to product (Å; atoms in order): S4-H14 1.34, 1.66, 2.72; N2-H14 2.52, 1.39, 1.01


C=C(C)OC(C)(OC)OC → C=C(OC)OC.CC(C)=O (loss of acetone)

Start (Å)
C -2.325 0.157 -0.218
C -1.408 0.035 0.744
C -1.736 -0.083 2.197
O -0.047 0.032 0.591
C 0.572 -0.190 -0.676
C 0.258 -1.568 -1.216
O 1.930 0.011 -0.444
C 2.536 -0.808 0.542
O 0.182 0.729 -1.623
C 0.410 2.090 -1.270
H -3.364 0.145 0.073
H -2.075 0.271 -1.259
H -1.224 0.699 2.759
H -2.806 0.008 2.357
H -1.395 -1.043 2.585
H 0.829 -1.718 -2.128
H -0.801 -1.652 -1.434
H 0.524 -2.328 -0.486
H 3.548 -0.432 0.660
H 2.583 -1.851 0.223
H 2.009 -0.737 1.491
H -0.059 2.678 -2.053
H -0.054 2.323 -0.312
H 1.474 2.308 -1.227

Saddle point (Å), 179 kJ/mol above the start
C -2.271 -0.006 -0.119
C -1.420 0.350 0.940
C -1.729 -0.146 2.336
O -0.313 0.914 0.743
C 0.839 -0.249 -1.125
C -0.034 -1.353 -1.152
O 1.927 -0.102 -0.404
C 2.110 -0.974 0.711
O 0.633 0.705 -1.999
C 1.241 1.982 -1.730
H -3.217 -0.484 0.090
H -2.203 0.574 -1.033
H -1.704 0.699 3.021
H -2.701 -0.630 2.399
H -0.957 -0.848 2.659
H -0.436 -1.532 -2.143
H -1.131 -0.929 -0.586
H 0.311 -2.245 -0.647
H 3.029 -0.649 1.182
H 2.209 -2.005 0.378
H 1.270 -0.852 1.390
H 0.792 2.659 -2.446
H 0.999 2.271 -0.712
H 2.316 1.926 -1.879

Product (Å), 22 kJ/mol from the start
C -2.300 0.465 -0.259
C -1.418 0.483 0.961
C -1.721 -0.544 2.020
O -0.524 1.290 1.096
C 1.023 -0.495 -1.030
C 0.458 -1.701 -0.879
O 1.991 0.045 -0.274
C 2.338 -0.672 0.899
O 0.648 0.319 -2.033
C 1.007 1.699 -1.921
H -3.261 0.915 -0.001
H -1.842 1.031 -1.064
H -1.120 -0.358 2.905
H -2.781 -0.527 2.274
H -1.497 -1.534 1.622
H -0.307 -1.999 -1.575
H -2.487 -0.558 -0.582
H 0.804 -2.397 -0.137
H 3.064 -0.058 1.419
H 2.779 -1.636 0.646
H 1.457 -0.816 1.524
H 0.522 2.183 -2.762
H 0.645 2.115 -0.983
H 2.084 1.829 -1.991

Changing bonds at start, saddle and product (Å; atoms numbered as listed): O4-C5 1.43, 2.48, 3.18; C6-H17 1.08, 1.30, 3.17; C1-H17 2.66, 1.54, 1.09